Easiest reactions found, calculated (electronic energies, gas phase; reactants and products apart; closed-shell steps only)

Start: CC(C)(O)/C=C\F
- C=C(C)/C=C\F.O: Ea = 68.9 ± 0.5 kcal/mol; reaction energy 11.3 ± 0.5 kcal/mol
- CC(C)=C=CF.O: Ea = 72.0 ± 0.5 kcal/mol; reaction energy 26.8 ± 0.5 kcal/mol
- CC1(C)OC1CF: Ea = 77.9 ± 0.5 kcal/mol; reaction energy 8.9 ± 0.5 kcal/mol
- CC1(C)[C@H](F)[C@@H]1O: Ea = 80.1 ± 2.1 kcal/mol; reaction energy 11.8 ± 0.5 kcal/mol
- C=CF.CC(C)=O: Ea = 83.4 ± 0.5 kcal/mol; reaction energy 9.5 ± 0.5 kcal/mol
- CC(=O)C(C)CF: Ea = 87.9 ± 2.1 kcal/mol; reaction energy -14.6 ± 0.5 kcal/mol
- C.CC(=O)/C=C\F: Ea = 88.5 ± 0.5 kcal/mol; reaction energy 8.7 ± 0.5 kcal/mol

Start: C=C(N)[C@@H]1OCC[C@@]1(F)C#N
- C=C([NH3+])[C-]1OCCC1(F)C#N: Ea = 69.7 ± 0.8 kcal/mol; reaction energy 52.3 ± 0.8 kcal/mol
- C=C(N)[C@@]1(F)OCC[C@@H]1C#N: Ea = 73.5 ± 0.8 kcal/mol; reaction energy -13.6 ± 0.8 kcal/mol
- C#N.C=C(N)C1=C(F)CCO1: Ea = 75.3 ± 2.1 kcal/mol; reaction energy 24.9 ± 0.8 kcal/mol
- C=C1NC(=N)[C@]2(F)CCO[C@@H]12: Ea = 77.5 ± 0.8 kcal/mol; reaction energy 5.7 ± 0.8 kcal/mol
- N=C1CC(N)=C2OCCC12F: Ea = 106.3 ± 0.8 kcal/mol; reaction energy -3.0 ± 0.8 kcal/mol

Start: CC#CN/C(C)=C\C(C)Cl
- CC#C/N=C(C)/C=C\C.Cl: Ea = 18.7 ± 0.7 kcal/mol; reaction energy 14.7 ± 0.7 kcal/mol
- C=C=C1N[C@@]1(C)C[C@@H](C)Cl: Ea = 72.8 ± 0.7 kcal/mol; reaction energy 18.6 ± 0.7 kcal/mol
- CC#CN1[C@@H]([C@@H](C)Cl)[C@@H]1C: Ea = 72.9 ± 0.7 kcal/mol; reaction energy 16.4 ± 0.7 kcal/mol
- CC=C=N/C(C)=C\C(C)Cl: Ea = 75.9 ± 0.7 kcal/mol; reaction energy -9.9 ± 0.7 kcal/mol

Start: O=C=C=C=CS.SC1CC=CC1
- O=C=C(/C=C/S)[C@@H]1C=C[C@@H](S)C1: Ea = 21.6 ± 0.8 kcal/mol; reaction energy -43.1 ± 0.8 kcal/mol
- O=C=C=C(C=S)[C@@H]1CC[C@@H](S)C1: Ea = 25.5 ± 0.8 kcal/mol; reaction energy -31.9 ± 0.8 kcal/mol

Start: N=CC1=C(F)CCNO1
- C=C(F)C(=O)C=N.C=N: Ea = 26.0 ± 0.6 kcal/mol; reaction energy -5.8 ± 0.6 kcal/mol
- N=CCC(F)C(=O)C=N: Ea = 39.5 ± 0.7 kcal/mol; reaction energy -32.2 ± 0.6 kcal/mol
- N=CC(=O)/C(F)=C\CN: Ea = 71.0 ± 0.7 kcal/mol; reaction energy -25.4 ± 0.6 kcal/mol

Start: BrCC1=NCCCO1
- C=C.C=NC(=O)CBr: Ea = 51.4 ± 0.6 kcal/mol; reaction energy 33.7 ± 0.6 kcal/mol
- Br.C=C1N=CCCO1: Ea = 62.4 ± 0.6 kcal/mol; reaction energy 24.4 ± 0.6 kcal/mol
- C=CCNC(=O)CBr: Ea = 73.9 ± 0.6 kcal/mol; reaction energy -2.5 ± 0.6 kcal/mol
- C=CC/N=C(\O)CBr: Ea = 78.3 ± 0.6 kcal/mol; reaction energy 13.0 ± 0.6 kcal/mol
- O=CCC/N=C/CBr: Ea = 84.5 ± 0.6 kcal/mol; reaction energy 12.8 ± 0.6 kcal/mol